Isomers, calculated energies in kcal/mol (gas phase, electronic energies; best shapes found; ±0.5 kcal/mol)

CC/N=C(\N)F < N/C=N/CCF < NCC/N=C\F < NC(F)N1CC1
0, 7, 13, 23

C[C@@H]1N[C@@H](C)C(=O)O1 < CC1NCCC(=O)O1 < C[C@@H]1N[C@H]2C[C@@]2(O)O1 < C=C([O-])/C=[NH+]/C(C)O < C[C@@H](O)N[C@H]1CC1=O
0, 3, 41, 47, 54

C/C(C#N)=C/OPO < CC1=COP(O)N[C]1 < CC(=C=NPO)C=O
0, 16, 17

NC/C=C\C=S < C=C/C=C/SN < C/C=C\C1NS1 < NSC1C=CC1
0, 1, 10, 14

CC(=O)C/C=C(\S)Cl ≈ CC(=O)C/C=C(/S)Cl < C[C@@]1(O)C[C@@H]1C(=S)Cl < C=C(O)C/C=C(/S)Cl
0, 0, 11, 12

C=NC(F)(OC)N(C)C(C)=O < C=C1OCNC(F)(OC)N1C < C=C(NC)OC/N=C(/F)OC
0, 6, 25

CNP(C)S < C[NH2+]P(C)[S-] < CP(C)NS
0, 10, 16

C#C/C=C(\CCl)OC=S < O=C/C(=C\C1=CS1)CCl < ClC[C@@]12C=C=CS[C@@H]1O2 < OC1SC#CC=C1CCl
0, 5, 15, 18

CC/C=C(\C)CC=C=C=O < CCC1OC=C=CC=C1C < CC/C=C(\C)C1C=C1C=O
0, 10, 17

CC(=O)CCC(=O)/C=C(\C)[O-] < CC(=O)C/C=C(\[O-])CC(C)=O < CC(=O)CC(=O)C/C=C(/C)[O-] < C=C([O-])CC(=O)CCC(C)=O < CC(=O)CC(=O)C/C=C(\C)[O-]
0, 12, 14, 17, 21